Computed activation energies (gas phase, electronic energies; relative to separate molecules; closed-shell steps only)

reactant: C=C(C)C1CC1.NC#CCCO
product: CC(C)(C(=C=N)CCO)C1CC1
barrier: 30.3 ± 0.8 kcal/mol

---

reactant: C/C(O)=C(\O)S.C/N=C/N1CO1
product: CN[C@H](N1CO1)[C@](O)(S)C(C)=O
barrier: 23.2 ± 0.8 kcal/mol

reactant: C/C(O)=C(\O)S.C/N=C/N1CO1
product: CC(=O)C(O)(S)N(C)CN1CO1
barrier: 41.5 ± 0.8 kcal/mol

---

reactant: C=CC1(C)CN1[Si](C)(C)F
product: C=C[C-](C)[N+](=C)[Si](C)(C)F
barrier: 39.6 ± 0.8 kcal/mol

reactant: C=CC1(C)CN1[Si](C)(C)F
product: CC1=CCN([Si](C)(C)F)C1
barrier: 54.1 ± 2.1 kcal/mol

reactant: C=CC1(C)CN1[Si](C)(C)F
product: C=CC(C)/C=N\[Si](C)(C)F
barrier: 59.0 ± 2.2 kcal/mol

reactant: C=CC1(C)CN1[Si](C)(C)F
product: C/C=C(C)\C=N\[Si](C)(C)F
barrier: 59.7 ± 0.7 kcal/mol

reactant: C=CC1(C)CN1[Si](C)(C)F
product: C=CC1(C)[CH-][NH+]1[Si](C)(C)F
barrier: 69.7 ± 0.7 kcal/mol

reactant: C=CC1(C)CN1[Si](C)(C)F
product: C=C=C(C)CN[Si](C)(C)F
barrier: 70.2 ± 0.7 kcal/mol

---

reactant: C1=CCC=C1.Cc1ccc(CBr)cc1
product: C[C@]12C=CC(CBr)=C[C@H]1[C@@H]1C=C[C@H]2C1
barrier: 32.6 ± 1.0 kcal/mol

reactant: C1=CCC=C1.Cc1ccc(CBr)cc1
product: CC1=C[C@H]2[C@H]3C=C[C@H](C3)[C@@]2(CBr)C=C1
barrier: 33.4 ± 1.1 kcal/mol

---

reactant: CC#CC(C)CC(O)O
product: CC#CC(C)CC=O.O
barrier: 46.8 ± 0.4 kcal/mol

reactant: CC#CC(C)CC(O)O
product: C/C=C1/O[C@H](O)C[C@@H]1C
barrier: 66.1 ± 0.4 kcal/mol

reactant: CC#CC(C)CC(O)O
product: C=C(O)O.CC=C=CC
barrier: 68.3 ± 0.4 kcal/mol

reactant: CC#CC(C)CC(O)O
product: CC#CC(C)/C=C\O.O
barrier: 73.8 ± 0.4 kcal/mol

reactant: CC#CC(C)CC(O)O
product: CC#CC(C)C.O=CO
barrier: 83.5 ± 0.4 kcal/mol

---

reactant: CBC.COCCBr
product: COCC(Br)B(C)C.[H][H]
barrier: 32.6 ± 0.6 kcal/mol

reactant: CBC.COCCBr
product: COC(CBr)B(C)C.[H][H]
barrier: 35.5 ± 0.6 kcal/mol

reactant: CBC.COCCBr
product: C.CBCOCCBr
barrier: 38.2 ± 0.6 kcal/mol

reactant: CBC.COCCBr
product: C.CBC(Br)COC
barrier: 38.7 ± 0.6 kcal/mol

reactant: CBC.COCCBr
product: C.CBC(CBr)OC
barrier: 39.3 ± 0.6 kcal/mol

---

reactant: C=C/N=C(\C)N.CC1C=NC1
product: C/C(N)=N\CC[C@H]1N=C[C@@H]1C
barrier: 31.6 ± 0.8 kcal/mol

reactant: C=C/N=C(\C)N.CC1C=NC1
product: C[C@H](N)/N=C/C[C@]1(C)C=NC1
barrier: 62.6 ± 2.1 kcal/mol

---

reactant: CC(=O)C(S)(S)CN
product: C[C@]1(O)S[C@@]1(S)CN
barrier: 32.1 ± 0.6 kcal/mol

reactant: CC(=O)C(S)(S)CN
product: C[C@]1(O)S[C@]1(S)CN
barrier: 40.4 ± 0.6 kcal/mol

reactant: CC(=O)C(S)(S)CN
product: CC(=O)C(=S)CN.S
barrier: 40.7 ± 0.6 kcal/mol

reactant: CC(=O)C(S)(S)CN
product: CC(=O)C([S-])(S)C=[NH2+].[H][H]
barrier: 63.8 ± 0.6 kcal/mol

reactant: CC(=O)C(S)(S)CN
product: CC(=O)C(=S)S.CN
barrier: 71.7 ± 0.6 kcal/mol

reactant: CC(=O)C(S)(S)CN
product: CC=O.NCC(=S)S
barrier: 79.0 ± 0.6 kcal/mol

---

reactant: [SiH3]CBr
product: C[SiH2]Br
barrier: 54.9 ± 0.2 kcal/mol

---

reactant: C/C=C(\N)C(CO)=C(C)C
product: CC(C)[C@]1(CO)C(=N)[C@@H]1C
barrier: 68.0 ± 2.1 kcal/mol

reactant: C/C=C(\N)C(CO)=C(C)C
product: C[C@H]1C[C@H](C)C(CO)=C1N
barrier: 74.3 ± 0.7 kcal/mol

reactant: C/C=C(\N)C(CO)=C(C)C
product: CC(C)[C@]1(CO)C(=N)[C@H]1C
barrier: 75.8 ± 0.7 kcal/mol

reactant: C/C=C(\N)C(CO)=C(C)C
product: CCC(=N)C(CO)=C(C)C
barrier: 78.6 ± 0.7 kcal/mol

---

reactant: CB1CN(CO)NCC1C
product: C=O.CB1CNNCC1C
barrier: 40.3 ± 0.7 kcal/mol

reactant: CB1CN(CO)NCC1C
product: CB1CN([CH-]O)[NH2+]CC1C
barrier: 73.4 ± 0.7 kcal/mol

---

reactant: C/C=C/OC1=CBCO1
product: CB=CC(=O)O/C=C/C
barrier: 55.7 ± 0.6 kcal/mol

reactant: C/C=C/OC1=CBCO1
product: C=C[C@H]1O[C@@]12CBCO2
barrier: 73.5 ± 0.6 kcal/mol